Calculated barriers (electronic energies, gas phase; closed-shell steps only; machine-learned potential)

CC(C)[C@@]1(S)O[C@]1(C)O
  CC(=O)C(=O)C(C)C.S   barrier 25 ± 1 kcal/mol
  CC(C)C(=S)C(C)(O)O   barrier 30 ± 1 kcal/mol
  CC(=O)C(O)(S)C(C)C   barrier 32 ± 1 kcal/mol

---

C/C(Cl)=C(/C)C(C)(N)Cl
  CC(=N)/C(C)=C(\C)Cl.Cl   barrier 17 ± 1 kcal/mol
  C=C=C(C)C(C)(N)Cl.Cl   barrier 64 ± 1 kcal/mol
  C=C(N)/C(C)=C(\C)Cl.Cl   barrier 74 ± 1 kcal/mol

---

FC(F)(F)c1ccc(CBS)cc1
  FC(F)(F)C1=CC=C2CBSC2C1   barrier 73 ± 1 kcal/mol
  FC(F)(F)C1=C[C@@H]2SBC[C@H]2C=C1   barrier 77 ± 2 kcal/mol
  FC(F)(F)C1C=CC(=CBS)C=C1   barrier 97 ± 1 kcal/mol
  BSC1(C(F)(F)F)C=CC(=C)C=C1   barrier 119 ± 1 kcal/mol